Calculated reactions (electronic energies, gas phase; products apart)

S[C:1]1=C[NH:2]1 → S[C:1]C=[NH:2] (ring opening): broken C1-N2; ΔE = -0.45 ± 0.01 eV, barrier 0.51 ± 0.01 eV

[SH:1][C:2]1=[CH:3][NH:4]1 → [SH:1][CH:3]=[C:2]=[NH:4] (rearrangement): broken S1-C2, C3-N4; formed S1-C3; ΔE = -2.08 ± 0.01 eV, barrier 0.89 ± 0.09 eV

C1=C([SH:1])[NH:2]1 → C1=[N:2]C1=[S:1].[H:3][H:4] (loss of hydrogen): broken S1-H3, N2-H4; formed H3-H4; ΔE = 0.00 ± 0.01 eV, barrier 2.13 ± 0.01 eV